Loss of formaldehyde: 6 computed examples (electronic energies, gas phase; products apart; closed-shell steps only; from a machine-learned potential, ±0.5 kcal/mol)

reaction energy in kcal/mol
OC/C(S)=C/CCS | C=O.S/C=C\CCS | 22.0
C=C[C@@](C)(CO)[C@H](C)CO | C=CC(C)(CC)CO.C=O | 17.6
CONC#CCO | C=O.N=C=CCO | -39.5
N#CC(CO)N=N | C=O.N=C=CN=N | 38.7
N#CC1=CNSN1CO | C=O.N#CC1=NSNC1 | 7.8
C[C@@H]1CCC(=S)[C@]1(C)CO | C=O.CC1=C(S)CCC1C | 20.8